Computed reactions, easiest found (gas phase, no zero-point energy; relative to separate molecules; ±0.9 kcal/mol)

reaction, barrier, reaction energy (kcal/mol)
N=CC(N)(O)Cl.S=CCC1=CC1>>N[C@H](C1(CC=S)C=C1)[C@@](N)(O)Cl,35,-22